Partners for O=C(O)CBr: lowest computed barriers found (gas phase, no zero-point energy; reactants and products apart; from a machine-learned potential, ±2 kJ/mol)

formaldehyde oxide: OC1(CBr)OCOO1, barrier -11 kJ/mol, ΔE -183 kJ/mol
methylenetrimethylphosphorane: CP1(C)(C)CC(O)(CBr)O1, barrier -6 kJ/mol, ΔE -94 kJ/mol
formonitrile oxide: O=C(CBr)O/C=N\O, barrier 42 kJ/mol, ΔE -97 kJ/mol
methylborane: CBO.O=CCBr, barrier 49 kJ/mol, ΔE -130 kJ/mol
acetic acid: CC(O)(O)OC(=O)CBr, barrier 52 kJ/mol, ΔE 6 kJ/mol
formic acid: O=COC(O)(O)CBr, barrier 53 kJ/mol, ΔE 4 kJ/mol
hydrogen bromide: OC(O)(Br)CBr, barrier 78 kJ/mol, ΔE 6 kJ/mol
dimethylborane: CB(C)OC(=O)CBr.[H][H], barrier 83 kJ/mol, ΔE -101 kJ/mol
methyl vinyl ether: COC(C)OC(=O)CBr, barrier 84 kJ/mol, ΔE -86 kJ/mol
N,N-dimethylvinylamine: CC(O/C(O)=C\Br)N(C)C, barrier 110 kJ/mol, ΔE 25 kJ/mol
hydrogen chloride: OC(O)(Cl)CBr, barrier 113 kJ/mol, ΔE 11 kJ/mol
hydrazoic acid: [N-]=[N+]=NC(O)(O)CBr, barrier 126 kJ/mol, ΔE 0 kJ/mol
hydroxylamine: ONC(O)(O)CBr, barrier 140 kJ/mol, ΔE -22 kJ/mol
methanol: COC(O)(O)CBr, barrier 162 kJ/mol, ΔE -17 kJ/mol
ethanol: CCOC(=O)CBr.O, barrier 163 kJ/mol, ΔE -21 kJ/mol
water: OC(O)(O)CBr, barrier 169 kJ/mol, ΔE -4 kJ/mol
hydrogen sulfide: OC(O)(S)CBr, barrier 171 kJ/mol, ΔE 18 kJ/mol